Calculated reactions, lowest barriers found (electronic energies, gas phase; products apart; closed-shell steps only)

Start: O=C1N=C(Cl)C2=CC2N1
* [O-]C1=NC(Cl)=C=CC=[NH+]1, energy change +6.9 ± 0.7 kcal/mol, Ea = 16.8 ± 0.6 kcal/mol
* N=C1N=C(Cl)C2(C=C2)O1, energy change 0.0 ± 0.6 kcal/mol, Ea = 60.0 ± 0.6 kcal/mol
* ClC1=C2[C@H]3NC(=N1)O[C@@H]23, energy change +63.8 ± 2.1 kcal/mol, Ea = 64.1 ± 0.7 kcal/mol

---

Start: C=C(Cl)C1=CCOC1
* C=CC(C=O)C(=C)Cl, energy change +4.7 ± 0.6 kcal/mol, Ea = 65.9 ± 2.1 kcal/mol
* C=C=C1C=COC1.Cl, energy change +26.8 ± 0.6 kcal/mol, Ea = 72.4 ± 0.6 kcal/mol
* C/C(Cl)=C1\C=COC1, energy change -8.4 ± 0.6 kcal/mol, Ea = 80.8 ± 0.6 kcal/mol